Computed reactions, easiest found (electronic energies, gas phase; from a machine-learned potential, ±0.6 kcal/mol)

reaction, barrier, reaction energy (kcal/mol)
CC1N=NC2=CN2S1 >> CC1[N-]N=C=CN=[S+]1  8.9  -33.0
CC1N=NC2=CN2S1 >> CC1=NN=C2CN2S1  26.7  -44.6